Computed reactions, easiest found (electronic energies, gas phase; relative to separate molecules; products in contact; machine-learned potential)

Start: C=[N+](C)[O-].O=C1C=CC(=O)N1

| product | barrier (kcal/mol) | reaction energy (kcal/mol) |
|---|---|---|
| CN(O)COC1=NC(=O)C=C1 | 6.2 ± 0.8 | 3.8 ± 0.8 |
| CN(O)CN1C(=O)C=CC1=O | 12.7 ± 0.8 | -20.2 ± 0.8 |
| CN1COC2(C=CC(=O)N2)O1 | 15.4 ± 0.8 | -7.6 ± 0.8 |
| C=[N+]([O-])CC1(O)C=CC(=O)N1 | 32.7 ± 0.8 | -6.6 ± 0.8 |
| C=N[O-].COC1=[NH+]C(=O)C=C1 | 70.3 ± 2.2 | 48.4 ± 2.1 |
| C=N[O-].C[NH+]1C(=O)C=CC1=O | 81.1 ± 2.2 | 52.4 ± 2.1 |